Easiest reactions found, calculated (electronic energies, gas phase; relative to separate molecules; products apart, ions in contact; closed-shell steps only; from a machine-learned potential)

reaction, barrier, reaction energy (kcal/mol)
CSC(=S)[C@@H]1CC=CC[C@@H]1Br >> CS/C(S)=C1\CC=CCC1Br  57.1 ± 0.8  9.7 ± 0.8
CSC(=S)[C@@H]1CC=CC[C@@H]1Br >> CS[C@@H]1S[C@H]2C=C[C@@H]1[C@@H](Br)C2  61.4 ± 0.8  4.5 ± 0.8
CSC(=S)[C@@H]1CC=CC[C@@H]1Br >> C=CCC/C(Br)=C\C(=S)SC  89.0 ± 0.8  22.0 ± 0.8
CC1=CCC(=O)/C1=C\O >> CC1=CCC(O)=C1C=O  7.2 ± 0.4  3.6 ± 0.4
C#CO[C@@H]1C[C@]1(O)C(O)O >> C=CC(O)(C=C=O)C(O)O  43.5 ± 0.4  -49.4 ± 0.4
C#CO[C@@H]1C[C@]1(O)C(O)O >> C=C=O.OC(O)C1(O)C=C1  43.6 ± 0.4  1.1 ± 0.4
C#CO[C@@H]1C[C@]1(O)C(O)O >> C#CO[C@@H]1C[C@]1(O)C=O.O  44.4 ± 0.4  9.7 ± 0.4
C#CO[C@@H]1C[C@]1(O)C(O)O >> C#COC1C[C-]1[OH2+].O=CO  72.4 ± 0.4  83.7 ± 0.4
FC/C(=C1\S2=NC12Cl)C1CC1 >> F/C=C(\C1CC1)C1(S)N=C1Cl  54.4 ± 2.2  16.3 ± 0.8
FC/C(=C1\S2=NC12Cl)C1CC1 >> FC/C(=C1\[S+]2NC12Cl)[C-]1CC1  93.0 ± 0.9  13.4 ± 0.8
FC/C(=C1\S2=NC12Cl)C1CC1 >> FCSC#CC1CC1.N#CCl  94.6 ± 0.8  25.0 ± 0.8
C[C@@]1([C@H](O)SN)C=C1N >> CC1=C(N)C1.NSC=O  32.6 ± 0.7  11.2 ± 0.6
C[C@@]1([C@H](O)SN)C=C1N >> C[C@@]12C[C@]1(N)NS[C@H]2O  46.4 ± 0.6  -33.4 ± 0.6
C[C@@]1([C@H](O)SN)C=C1N >> C[C@H](C=C=N)[C@H](O)SN  80.8 ± 0.6  -21.7 ± 0.6
CSCC(O)SC >> CS.CSCC=O  49.2 ± 0.5  13.9 ± 0.5
CSCC(O)SC >> CS/C=C/SC.O  66.4 ± 0.5  14.8 ± 0.5
CSCC(O)SC >> CS/C=C\SC.O  73.3 ± 0.5  12.7 ± 0.5
CSCC(O)SC >> CO.CSCC=S  81.5 ± 0.6  25.5 ± 0.5
C/C(O)=[O+]/CCl >> CC#[O+].OCCl  39.3 ± 0.4  17.8 ± 0.4
C/C(O)=[O+]/CCl >> C=C([OH2+])OCCl  82.9 ± 0.4  46.6 ± 0.4
O=C1C=CC[C@@H]([C@H]2CO2)C1 >> O=CCC1CC=CC(=O)C1  62.2 ± 2.0  -21.9 ± 0.4
O=C1C=CC[C@@H]([C@H]2CO2)C1 >> CC(=O)C1CC=CC(=O)C1  62.3 ± 2.1  -27.8 ± 0.4
O=C1C=CC[C@@H]([C@H]2CO2)C1 >> O=C1C=CC/C(=C/CO)C1  64.4 ± 0.4  -10.1 ± 0.4
O=C1C=CC[C@@H]([C@H]2CO2)C1 >> C=CC1CO1.C=CC=C=O  74.6 ± 0.4  51.5 ± 0.4
O=C1C=CC[C@@H]([C@H]2CO2)C1 >> O=C1C[C@@H]2C[C@H](C1)[C@]21CO1  79.3 ± 2.0  10.5 ± 0.4
O=C1C=CC[C@@H]([C@H]2CO2)C1 >> C=C(C/C=C\C=O)C1CO1  87.4 ± 0.4  28.4 ± 0.4
C/C(=C/O)C(C)(P)S >> C/C(P)=C(/C)C=O.S  34.8 ± 0.6  8.4 ± 0.6
C/C(=C/O)C(C)(P)S >> C/C(S)=C(\C)C=O.P  50.2 ± 0.6  9.5 ± 0.6
C/C(=C/O)C(C)(P)S >> CC(=S)/C(C)=C\O.P  59.0 ± 0.6  6.7 ± 0.6
C/C(=C/O)C(C)(P)S >> C=C(P)/C(C)=C\O.S  61.7 ± 2.1  17.4 ± 0.6
C/C(=C/O)C(C)(P)S >> C.C/C(C=O)=C(/P)S  64.8 ± 0.6  5.8 ± 0.6
C=NN(C)C#CCS >> C#N.CN=C=CCS  32.0 ± 0.6  -25.8 ± 0.6
C=NN(C)C#CCS >> C=NN(C)[C]C1CS1  44.3 ± 0.6  10.8 ± 0.6
C=NN(C)C#CCS >> CN1C#CCSCN1  50.7 ± 0.6  10.2 ± 0.6
C/N=C1/CCN1.C=C/N=C(\C)Cl >> C=C[N-]C(=C)Cl.CNC1=[NH+]CC1  21.4 ± 0.8  21.0 ± 0.8
C/N=C1/CCN1.C=C/N=C(\C)Cl >> C=NC1(CC/N=C(\C)Cl)CCN1  43.3 ± 0.8  -14.4 ± 0.8
CC(N)P(C)F >> C=PC(C)N.F  64.3 ± 0.4  42.5 ± 0.4
CC(N)P(C)F >> C=CN.CPF  66.7 ± 2.0  26.9 ± 0.4
CC(N)P(C)F >> C/P=C(/C)N.F  68.6 ± 0.4  29.2 ± 0.4
CC(N)P(C)F >> C/P=C(\C)N.F  68.9 ± 0.4  32.5 ± 0.4
CC(N)P(C)F >> CC(F)P(C)N  69.1 ± 0.4  10.8 ± 0.4
CC(N)P(C)F >> C=CP(C)F.N  75.2 ± 0.4  15.7 ± 0.4
CC(N)P(C)F >> CC(=N)P(C)F.[H][H]  104.1 ± 0.4  28.5 ± 0.4